Lowest calculated barriers found (gas phase, no zero-point energy; products apart; machine-learned potential, ±0.6 kcal/mol)

reactant: CC(C)ONC=C=N
product: CC(C)=O.N=CC=N
barrier: 28.5 kcal/mol
reaction energy: -44.8 kcal/mol

reactant: CC(C)ONC=C=N
product: CC(C)O.N#CC=N
barrier: 40.8 kcal/mol
reaction energy: -44.6 kcal/mol

reactant: CC(C)ONC=C=N
product: CC(C)O/N=C/C=N
barrier: 50.2 kcal/mol
reaction energy: -26.2 kcal/mol

reactant: CC(C)ONC=C=N
product: C=CC.N=C=CNO
barrier: 64.1 kcal/mol
reaction energy: +21.9 kcal/mol

reactant: C[C@H]1C(=C=N)[C@@H]1F
product: CC1C(=N)/C1=C\F
barrier: 46.1 kcal/mol
reaction energy: +4.3 kcal/mol